Computed reactions, easiest found (electronic energies, gas phase; relative to separate molecules; products in contact)

Reactant: C=NSC#CC.NOCPN
Product: C=NS/C(=C\C)P(N)CON
Barrier: 135 ± 3 kJ/mol
Reaction energy: -168 ± 3 kJ/mol

Reactant: C=NSC#CC.NOCPN
Product: C=N[S+]=C=CC.[NH-]OCPN
Barrier: 207 ± 9 kJ/mol
Reaction energy: +175 ± 9 kJ/mol